Calculated start, saddle point and product (electronic energies, gas phase; from a machine-learned potential, ±0.6 kcal/mol)

C/C(C=O)=N/CC(C)O → C=NC(C)C=O.CC=O (loss of acetaldehyde)

Reactant (Å):
C -2.3 0.8 -1.7
C -1.0 0.4 -1.2
C -0.3 -0.7 -2.0
O -0.8 -1.1 -3.1
N -0.5 1.0 -0.2
C 0.8 0.6 0.3
C 0.6 -0.2 1.6
C 2.0 -0.6 2.1
O -0.0 -1.4 1.3
H -2.2 1.3 -2.7
H -2.8 1.5 -1.1
H -3.0 -0.0 -1.8
H 0.6 -1.1 -1.6
H 1.3 1.6 0.6
H 1.5 0.1 -0.4
H 0.1 0.3 2.3
H 1.9 -1.2 3.1
H 2.5 -1.2 1.4
H 2.6 0.3 2.4
H -0.9 -1.2 1.1

Transition state (Å), 50 kcal/mol above it:
C -2.3 0.5 -1.4
C -0.9 0.2 -1.0
C -0.1 -0.6 -2.0
O -0.7 -1.3 -2.9
N -0.2 1.2 -0.3
C 1.0 1.0 0.1
C 0.4 -0.3 1.7
C 1.7 -0.8 2.1
O -0.4 -1.1 1.1
H -2.3 1.1 -2.3
H -2.8 1.0 -0.6
H -2.8 -0.4 -1.6
H 1.0 -0.6 -2.0
H 1.5 1.8 0.7
H 1.6 0.2 -0.2
H -0.1 0.5 2.3
H 1.6 -1.3 3.0
H 2.1 -1.4 1.3
H 2.4 0.0 2.3
H -0.8 -0.6 0.0

Product (Å), at 15 kcal/mol:
C -1.8 0.4 -1.5
C -0.4 -0.0 -1.7
C -0.2 -0.5 -3.2
O -1.1 -1.0 -3.9
N 0.5 1.1 -1.5
C 1.4 1.0 -0.7
C -0.2 -0.5 2.7
C 1.1 -0.6 3.5
O -0.3 -0.7 1.6
H -2.1 1.3 -2.0
H -2.0 0.6 -0.4
H -2.5 -0.4 -1.8
H 0.8 -0.3 -3.6
H 2.1 1.8 -0.5
H 1.5 0.1 -0.1
H -1.0 -0.2 3.3
H 1.0 -1.3 4.3
H 1.9 -1.0 2.8
H 1.4 0.4 3.9
H -0.1 -0.9 -1.1

Bond lengths, start to saddle to product (Å; atoms in order): C6–C7 1.53, 2.07, 4.05; O9–H20 0.96, 1.26, 2.69; C2–H20 2.85, 1.32, 1.10